Computed reactions, easiest found (gas phase, electronic energies; closed-shell steps only; from a machine-learned potential, ±0.6 kcal/mol)

# C/C=C1\CON(C)C1
1. C=NC/C(=C/C)CO; reaction energy -22 kcal/mol   activation energy 56 kcal/mol
2. C=NOCC(=C)CC; reaction energy +3 kcal/mol   activation energy 57 kcal/mol
3. C/C=C1\[CH-]O[NH+](C)C1; reaction energy +63 kcal/mol   activation energy 69 kcal/mol
4. C/C=C(/C=N/C)CO; reaction energy -33 kcal/mol   activation energy 74 kcal/mol
5. C=CC(=C)C[NH+](C)[O-]; reaction energy +24 kcal/mol   activation energy 76 kcal/mol
6. C=CC(=C)CN(C)O; reaction energy +8 kcal/mol   activation energy 84 kcal/mol